Lowest calculated barriers found (gas phase, no zero-point energy; products apart; closed-shell steps only; machine-learned potential)

Reactions of CS(=O)(=O)C/C=N\O

| product | barrier (kcal/mol) | reaction energy (kcal/mol) |
|---|---|---|
| CS1(=O)(O)CC=NO1 | 45.1 ± 0.6 | 39.3 ± 0.6 |
| CS(=O)(O)=C/C=N\O | 58.5 ± 0.6 | 38.9 ± 0.6 |
| C=S(=O)(O)C/C=N\O | 64.3 ± 0.6 | 47.6 ± 0.6 |

Reactions of CC#CC/C(Cc1ccccc1)=N\O

| product | barrier (kcal/mol) | reaction energy (kcal/mol) |
|---|---|---|
| C/C=C1\CC(Cc2ccccc2)=NO1 | 59.8 ± 1.0 | -24.9 ± 1.0 |

Reactions of O=C(O)C/C(Cc1cccs1)=N/O

| product | barrier (kcal/mol) | reaction energy (kcal/mol) |
|---|---|---|
| O=C1C/C(=N/O)C[C@@H]2SC=C[C@H]2O1 | 60.5 ± 0.9 | 21.9 ± 0.9 |
| C/C(Cc1cccs1)=N/O.O=C=O | 76.7 ± 0.9 | -5.4 ± 0.9 |

Reactions of NC/C(F)=N/O

| product | barrier (kcal/mol) | reaction energy (kcal/mol) |
|---|---|---|
| F.NCC#[N+][O-] | 47.7 ± 0.4 | 23.1 ± 0.4 |
| NC/C(F)=[NH+]/[O-] | 60.9 ± 0.4 | 16.5 ± 0.4 |
| F.O/N=C1/CN1 | 69.3 ± 0.5 | 37.7 ± 0.4 |
| F.NC=C=NO | 78.3 ± 0.4 | 30.7 ± 0.4 |

Reactions of N#C/C(CO)=N/O

| product | barrier (kcal/mol) | reaction energy (kcal/mol) |
|---|---|---|
| C=C(C#N)N=O.O | 45.3 ± 0.5 | 24.9 ± 0.5 |
| C=O.N=C=C=NO | 63.4 ± 0.5 | 63.6 ± 0.5 |
| N#CC(CO)N=O | 77.7 ± 0.5 | 17.4 ± 0.5 |
| N=C1OC/C1=N\O | 82.1 ± 0.5 | 14.0 ± 0.5 |
| N#CC1(NO)CO1 | 86.0 ± 0.5 | 24.2 ± 0.5 |
| C=O.N#C/C=N/O | 95.8 ± 0.5 | 20.8 ± 0.5 |

Reactions of O/N=C/CC1CC1

| product | barrier (kcal/mol) | reaction energy (kcal/mol) |
|---|---|---|
| N#CCC1CC1.O | 60.8 ± 0.5 | -32.5 ± 0.5 |
| C=C(C)C/C=N/O | 70.4 ± 2.1 | -8.8 ± 0.5 |

Reactions of O=C(O)C/C(=N/O)C(=O)O

| product | barrier (kcal/mol) | reaction energy (kcal/mol) |
|---|---|---|
| O.O=C=C(CC(=O)O)N=O | 48.9 ± 0.7 | 45.8 ± 0.7 |
| O=C1OC(O)(O)C/C1=N/O | 49.8 ± 0.7 | 12.5 ± 0.7 |
| O=C(O)CC1=NOC1(O)O | 51.4 ± 0.7 | 26.2 ± 0.7 |
| O=C1C/C(=N/O)C(O)(O)O1 | 51.8 ± 0.7 | 11.4 ± 0.7 |
| O/N=C1/C=C(O)OC1(O)O | 54.9 ± 0.7 | 27.3 ± 0.7 |
| O.O=C1C/C(=N/O)C(=O)O1 | 55.3 ± 0.7 | 16.5 ± 0.7 |
| O=C(O)C/C=N/O.O=C=O | 68.6 ± 0.7 | -6.2 ± 0.7 |

Reactions of C=C(C)C/C(=N/O)c1ccc(C)cc1

| product | barrier (kcal/mol) | reaction energy (kcal/mol) |
|---|---|---|
| C=C(C)C/C(N=O)=C1\C=CC(C)=CC1 | 49.7 ± 1.0 | 39.3 ± 2.2 |

Reactions of OCC/C(CO)=N\O

| product | barrier (kcal/mol) | reaction energy (kcal/mol) |
|---|---|---|
| C=C(CO)NO.C=O | 52.4 ± 0.6 | 34.4 ± 0.6 |
| C=C/C(CO)=N\O.O | 67.6 ± 0.6 | 11.5 ± 0.6 |
| OCC1(NO)CCO1 | 70.7 ± 0.6 | 18.3 ± 0.6 |
| C=C(CO)N=O.CO | 83.0 ± 0.6 | 42.3 ± 2.1 |
| O=NC(CO)CCO | 84.7 ± 0.6 | 18.8 ± 0.6 |
| C/C(CO)=N\O.C=O | 90.2 ± 0.6 | 18.3 ± 0.6 |

Reactions of CC(=O)C/C(C[SiH3])=N\O

| product | barrier (kcal/mol) | reaction energy (kcal/mol) |
|---|---|---|
| CC1(O)CC(C[SiH3])=NO1 | 37.0 ± 0.6 | -6.2 ± 0.6 |
| CC1C/C(=N\O)C[SiH2]O1 | 39.8 ± 0.6 | -35.3 ± 0.6 |
| C/C(O)=C/C(C[SiH3])=N\O | 65.8 ± 0.6 | 4.8 ± 0.6 |
| C=C(O)C/C(C[SiH3])=N\O | 71.5 ± 0.6 | 10.1 ± 0.6 |
| C=C(C[SiH3])N=O.CC=O | 74.5 ± 0.7 | 44.2 ± 0.6 |

Reactions of NC/C(=N/O)C(=O)O

| product | barrier (kcal/mol) | reaction energy (kcal/mol) |
|---|---|---|
| NCC1=NOC1(O)O | 53.7 ± 0.6 | 25.1 ± 0.6 |
| N#CCN.O=C(O)O | 55.1 ± 0.6 | -36.4 ± 0.6 |
| N/C=C(/NO)C(=O)O | 63.6 ± 0.6 | -1.4 ± 0.6 |
| C=N.ON=C=C(O)O | 69.3 ± 0.6 | 72.5 ± 0.6 |
| NC/C=N/O.O=C=O | 72.9 ± 0.6 | -8.1 ± 0.6 |

Reactions of N#Cc1ccc(C/C=N/O)cc1

| product | barrier (kcal/mol) | reaction energy (kcal/mol) |
|---|---|---|
| N#Cc1ccc(C/C=[NH+]/[O-])cc1 | 58.1 ± 0.8 | 13.2 ± 0.8 |
| N#CCc1ccc(C#N)cc1.O | 62.5 ± 0.9 | -30.3 ± 0.8 |